Computed reactant, transition state and product (gas phase, no zero-point energy; from a machine-learned potential, ±0.5 kcal/mol)

[BH3-]OC(=[OH+])CN(C)C → [BH3-][OH+]/C(O)=C\N(C)C ([1,3] hydrogen shift)

20
reactant, positions in Å
C 0.590 0.806 -0.311
C -0.781 0.424 -0.784
O -1.215 -0.729 -0.719
O -1.473 1.410 -1.279
N 1.256 -0.240 0.416
C 2.675 0.052 0.527
C 0.669 -0.418 1.735
H 0.483 1.744 0.256
H 1.160 1.050 -1.210
H -2.301 1.003 -1.633
H 2.873 0.985 1.076
H 3.113 0.134 -0.467
H 3.167 -0.764 1.052
H 0.766 0.488 2.352
H 1.173 -1.236 2.245
H -0.384 -0.674 1.646
B -2.730 -1.026 -1.169
H -2.752 -2.185 -1.448
H -2.945 -0.320 -2.149
H -3.391 -0.697 -0.218

20
transition state, 83.2 kcal/mol above the reactant
C 0.419 0.891 -0.225
C -0.853 0.533 -0.710
O -0.777 -0.641 -1.318
O -1.941 1.218 -0.795
N 0.975 0.016 0.778
C 2.425 -0.044 0.675
C 0.577 0.432 2.118
H 0.626 1.958 -0.133
H 0.398 -0.306 -1.228
H -2.549 0.710 -1.386
H 2.893 0.941 0.820
H 2.709 -0.418 -0.306
H 2.811 -0.721 1.434
H 0.934 1.444 2.355
H 0.988 -0.263 2.848
H -0.508 0.419 2.200
B -2.105 -1.501 -1.731
H -1.720 -2.258 -2.569
H -2.832 -0.632 -2.200
H -2.518 -1.971 -0.710

20
product, 25.5 kcal/mol relative to the reactant
C 0.153 1.116 0.028
C -0.699 0.727 -0.918
O -0.691 -0.619 -1.260
O -1.546 1.464 -1.620
N 0.964 0.076 0.586
C 2.387 0.315 0.350
C 0.695 -0.101 2.013
H 0.231 2.145 0.355
H -0.032 -0.978 -0.611
H -2.240 0.871 -1.952
H 2.727 1.238 0.835
H 2.568 0.394 -0.718
H 2.964 -0.519 0.747
H 0.967 0.792 2.589
H 1.271 -0.945 2.386
H -0.364 -0.302 2.156
B -2.160 -1.377 -1.250
H -1.882 -2.503 -1.537
H -2.770 -0.793 -2.118
H -2.585 -1.195 -0.139

Bond lengths, start to saddle to product (Å; atoms in order): C1–H9 1.09, 1.56, 2.20; O3–H9 3.01, 1.22, 0.99


BC1=CCO1 → C=CC1=[O+][BH2-]1 ([1,4] shift of a group)

10
reactant, positions in Å
B 1.672 1.056 0.160
C 0.344 0.321 0.001
C -0.124 -0.939 0.188
C -1.466 -0.449 -0.262
O -0.871 0.874 -0.436
H 1.767 2.210 -0.098
H 2.601 0.429 0.554
H 0.293 -1.872 0.521
H -1.838 -0.833 -1.210
H -2.254 -0.421 0.488

10
transition state, 30.1 kcal/mol above the reactant
B 1.714 0.966 -0.041
C 0.280 0.441 0.150
C -0.204 -0.844 0.316
C -1.527 -0.633 -0.171
O -0.788 1.197 -0.016
H 1.922 1.823 -0.835
H 2.594 0.494 0.607
H 0.212 -1.721 0.784
H -1.671 -0.281 -1.183
H -2.407 -1.067 0.295

10
product, -17.7 kcal/mol relative to the reactant
B 1.695 1.154 0.028
C 0.416 0.322 0.010
C -0.345 -0.920 0.075
C -1.672 -0.912 -0.084
O -0.084 1.456 -0.145
H 2.255 1.352 -0.999
H 2.092 1.557 1.071
H 0.208 -1.831 0.250
H -2.191 0.020 -0.261
H -2.252 -1.822 -0.041

Changing bonds at start, saddle and product (Å; atoms numbered as listed): C4–O5 1.46, 1.98, 2.85; B1–O5 2.62, 2.51, 1.81


CCC/N=C/CN → CCCNC1CN1

19
reactant, positions in Å
C 2.175 0.500 -0.681
C 1.732 1.053 0.665
C 0.696 0.171 1.349
N -0.530 0.124 0.573
C -0.914 -1.004 0.148
C -2.149 -1.159 -0.684
N -2.957 0.047 -0.687
H 1.339 0.452 -1.378
H 2.948 1.124 -1.127
H 2.580 -0.508 -0.573
H 1.311 2.051 0.538
H 2.591 1.148 1.330
H 0.452 0.592 2.325
H 1.109 -0.835 1.506
H -0.352 -1.922 0.356
H -1.819 -1.472 -1.682
H -2.720 -2.000 -0.279
H -3.404 0.186 -1.580
H -2.358 0.841 -0.498

19
transition state, 61.1 kcal/mol above the reactant
C 2.400 0.412 -0.624
C 1.655 1.154 0.473
C 0.556 0.320 1.109
N -0.471 -0.028 0.146
C -1.052 -1.174 0.038
C -2.270 -1.160 -0.816
N -2.925 -0.030 -0.160
H 1.728 0.130 -1.434
H 3.191 1.028 -1.045
H 2.858 -0.500 -0.235
H 1.215 2.072 0.077
H 2.345 1.454 1.263
H 0.076 0.867 1.921
H 0.961 -0.608 1.515
H -0.667 -2.024 0.591
H -1.992 -1.027 -1.883
H -2.777 -2.130 -0.741
H -3.912 -0.047 -0.405
H -1.189 0.679 -0.173

19
product, 16.5 kcal/mol relative to the reactant
C 2.673 0.399 -0.368
C 1.601 1.165 0.395
C 0.415 0.300 0.788
N -0.277 -0.199 -0.399
C -1.409 -0.993 -0.080
C -2.595 -1.004 -0.942
N -2.641 -0.310 0.366
H 2.265 -0.030 -1.280
H 3.506 1.048 -0.633
H 3.063 -0.419 0.238
H 1.239 2.001 -0.210
H 2.026 1.603 1.299
H -0.263 0.863 1.439
H 0.767 -0.567 1.353
H -1.151 -1.911 0.432
H -2.624 -0.341 -1.795
H -3.144 -1.927 -1.060
H -3.142 -0.880 1.037
H -0.577 0.590 -0.961

Bond lengths, start to saddle to product (Å; atoms in order): N7–H19 1.01, 1.88, 2.61; N4–H19 2.24, 1.06, 1.01; C5–N7 2.44, 2.20, 1.48